Loss of acetic acid, calculated (electronic energies, gas phase; products apart, ions in contact; closed-shell steps only; ±2 kJ/mol)

barrier, reaction energy in kJ/mol
CC(O)(O)/C=N/O>>CC(=O)O.[CH]NO  188  168
C[C@H](CO)C(=S)O[C@@H](C)O>>CC(=O)O.CC(C=S)CO  260  23
CC(=O)OC(C)=C(O)O>>C=C=C(O)O.CC(=O)O  272  147
CC(=O)O[S+](C)C1CO1>>C=[S+]C1CO1.CC(=O)O  282  3